Calculated reaction energies (gas phase, no zero-point energy; relative to separate molecules; products apart, ions in contact; machine-learned potential)

reaction, reaction energy (kcal/mol)
CC([SiH3])ON.NCBC#CO>>CC(ON)[SiH2]/C(BCN)=C/O,-49.3 ± 0.8
CC([SiH3])ON.NCBC#CO>>CC([SiH3])(/C=C(\O)BCN)ON,-41.9 ± 0.8
ClC1(Cl)CCC12CCCOC2>>Cl.ClC1=CCC12CCCOC2,15.4 ± 0.8
ClC1(Cl)CCC12CCCOC2>>ClC(Cl)CCC1=COCCC1,-10.4 ± 0.8
ClC1(Cl)CCC12CCCOC2>>C=CCC1(CO)CCC1(Cl)Cl,8.2 ± 0.8
ClC1(Cl)CCC12CCCOC2>>CCC(Cl)(Cl)C1=CCCOC1,-6.5 ± 0.8
ClC1(Cl)CCC12CCCOC2>>ClC(Cl)CCC1=CCCOC1,-6.5 ± 0.8
ClC1(Cl)CCC12CCCOC2>>ClC1(Cl)CCCC12CCCO2,-24.2 ± 0.8
COC1=CN1N.O=c1nc(F)on1Cl>>CO[C@@]1(N2C(=O)N(Cl)O[C@]2(N)F)C=N1,-79.4 ± 1.0
CSC(=O)CC(N)=O.[CH2-][S+](C)C>>CSC(=O)CC(=N)[O-].C[S+](C)C,-1.5 ± 0.8
CSC(=O)CC(N)=O.[CH2-][S+](C)C>>CSC(=O)CC(N)O[CH-][S+](C)C,18.1 ± 0.8
CCC(C=O)(CC)CCO>>CCC1(CC)CCOC1O,-10.3 ± 0.4
CCC(C=O)(CC)CCO>>C=C.CC/C(=C/O)CCO,28.6 ± 0.4
CCC(C=O)(CC)CCO>>C=CC(C=O)(CC)CC.O,9.4 ± 0.4
CCC(C=O)(CC)CCO>>CCC(CC)CCOC=O,-13.4 ± 0.4
CCC(C=O)(CC)CCO>>C=O.CCC(C)(C=O)CC,15.5 ± 0.4
C=C=CCC(C)(N)CC>>CCC1(C)CC=[C-]C[NH2+]1,50.2 ± 0.6
C=C=CCC(C)(N)CC>>CC1=CC[C@@](C)(N)[C@H]1C,-31.9 ± 0.6
C=C=CCC(C)(N)CC>>C=C=CC/C(C)=C\C.N,15.6 ± 0.6
C=C=CCC(C)(N)CC>>C=C=CC.CCC(C)=N,15.5 ± 0.6
C=C=CCC(C)(N)CC>>C=C=CCC(C)=N.CC,15.5 ± 0.6
O=C=N/C(F)=C1\CS1>>O=C(F)N=C=C1CS1,15.4 ± 0.6
O=C=N/C(F)=C1\CS1>>O=C=[N+]1CC([S-])=C1F,55.2 ± 0.6
O=C=N/C(F)=C1\CS1>>O=C/N=C(/F)C1=CS1,34.3 ± 0.6
COC(C)C(=S)/C=N\N>>COC(C)/C(S)=C/N=N,12.7 ± 0.6
C#CC(=C)C(=C=C)C(C)OC>>C#CC(=C)/C(C=C)=C\C.C=O,-1.1 ± 0.4
C#CC(=C)C(=C=C)C(C)OC>>C#CC1(C(C)OC)C(=C)C1=C,18.7 ± 0.5
C#CC(=C)C(=C=C)C(C)OC>>C#CC(=C)/C(C#C)=C/C.CO,13.9 ± 0.5
C#CC(=C)C(=C=C)C(C)OC>>C=C=C1C(=C)C(=C)CC1OC,-30.4 ± 0.5
C[N+](C)(/C=C/B(O)O)[C-](Cl)Cl>>C[N+]1(C)[C-](Cl)[C@@H]1[C@@H](Cl)B(O)O,5.1 ± 0.8
C[N+](C)(/C=C/B(O)O)[C-](Cl)Cl>>C=C[N+](C)(C)[C-](Cl)Cl.[O+]#[B-]O,29.7 ± 0.8
C[N+](C)(/C=C/B(O)O)[C-](Cl)Cl>>C[N+](C)(CC1OB1O)[C-](Cl)Cl,31.1 ± 0.8
C#CC[NH2+]C(C)=O>>C=C1C[NH+]1C(C)=O,2.2 ± 0.5
C#CC[NH2+]C(C)=O>>C#CC[NH2+]C(=C)O,10.0 ± 0.5
C#CC[NH2+]C(C)=O>>CC(=O)[NH2+]C1C=C1,10.0 ± 0.5
ClC=C=CC1CN1>>N=C/C=C\C=C/Cl,-35.4 ± 0.5
ClC=C=CC1CN1>>C#CCCl.C1=NC1,35.1 ± 0.5
ClC=C=CC1CN1>>C#C/C=C1\CN1.Cl,22.9 ± 0.5
ClC=C=CC1CN1>>CN/C=C/C#CCl,-7.9 ± 0.5